Calculated reactions, lowest barriers found (electronic energies, gas phase; products apart; from a machine-learned potential, ±0.6 kcal/mol)

From COOC(=O)CCN

| product | barrier (kcal/mol) | reaction energy (kcal/mol) | kind |
|---|---|---|---|
| C=O.NCCC(=O)O | 37.5 | -50.3 | loss of formaldehyde |
| COO.O=C1CCN1 | 56.7 | 23.6 |  |
| COOC1(O)CCN1 | 63.3 | 21.7 |  |
| COO/C(O)=C/CN | 77.6 | 21.7 | [1,3] hydrogen shift |
| C=N.COOC(C)=O | 104.1 | 22.3 |  |


From CC(=O)OOCc1ccc(C)cc1

| product | barrier (kcal/mol) | reaction energy (kcal/mol) | kind |
|---|---|---|---|
| CC(=O)O.Cc1ccc(C=O)cc1 | 34.4 | -59.0 | loss of acetic acid |